Isomers, calculated energies in kcal/mol (gas phase, no zero-point energy; best shapes found; ±0.6 kcal/mol)

isomer,energy
CB(S)/C([SiH3])=C/Cl,0.0
CB/C(=C/Cl)[SiH2]S,5.2
B/C(=C/Cl)[SiH](C)S,5.8

---

isomer,energy
C=C(F)BSC(=O)O,0.0
OC1=[S+][BH-]2CC2(F)O1,30.5
O=C1OC2(F)C[BH-]2[SH+]1,39.7

---

isomer,energy
CPc1ccc(Cl)cc1,0.0
C/P=C1/C=CC(Cl)=CC1,26.3
C/P=C1\C=CC(Cl)=CC1,28.2

---

isomer,energy
CCC1CCC[Si]1(C)C,0.0
C=C(CC)[Si](C)(C)CC,13.0
CC[C@]1(C)C[Si@@]1(C)CC,32.2